Loss of bromide: 4 computed examples (gas phase, no zero-point energy; products in contact; closed-shell steps only; machine-learned potential, ±0.6 kcal/mol)

(reaction energy, barrier; kcal/mol)
- CCC(N)(N)C(C)Br → CCC(C)C(N)=[NH2+].[Br-]: -8.5, 50.9
- CC(C)/C(N)=C(/O)CBr → C=C(O)C([NH3+])=C(C)C.[Br-]: +7.1, 76.8
- C=C(N)C(S)SCBr → [Br-].[NH2+]=C1CCSC1S: -9.8, 55.7
- NC(O)C(=O)C(=O)Br → [Br-].[NH2+]=CC(=O)C(=O)O: +9.0, 34.4